Calculated reactions, lowest barriers found (gas phase, no zero-point energy; products apart; from a machine-learned potential, ±0.6 kcal/mol)

**C[C@H](SN=O)[C@H](F)S**
→ C[C@H](S)[C@H](F)SN=O: ΔE = 0.6 kcal/mol, barrier 29.1 kcal/mol
→ CC(=S)C(F)S.N=O: ΔE = 30.4 kcal/mol, barrier 42.5 kcal/mol
→ CC(C=S)SN=O.F: ΔE = 12.0 kcal/mol, barrier 48.0 kcal/mol
→ C/C(=C/S)SN=O.F: ΔE = 9.9 kcal/mol, barrier 57.1 kcal/mol
→ C/C=C(\F)S.ON=S: ΔE = 29.3 kcal/mol, barrier 60.1 kcal/mol